Loss of hydrogen fluoride, calculated barrier (gas phase, electronic energies; closed-shell steps only; ±0.5 kcal/mol)

barrier in kcal/mol
- C[Si](C)(C)CCF → C=C[Si](C)(C)C.F: 59
- C#CCCC(F)CF → C#CCCC(=C)F.F: 69
- CCCC(F)=C=C(C)C → C=C(C)C#CCCC.F: 62
- CP(C)CCF → C=CP(C)C.F: 60
- FC(F)C(F)COC(F)(F)F → F.FC(F)/C=C/OC(F)(F)F: 69
- C=CCC(F)CO → C=CC/C=C/O.F: 65
- CCCC(F)C(F)(F)F → CC/C=C\C(F)(F)F.F: 69
- CC(F)CCO → C=CCCO.F: 56
- CC(F)C(F)F → C/C(F)=C\F.F: 76
- C=C(C)C(F)CC(C)C → C=C(C)/C=C/C(C)C.F: 59